Calculated reactions, lowest barriers found (electronic energies, gas phase; reactants and products apart; ±0.6 kcal/mol)

{
  "reactant": "CN.O=C(Cl)C[SiH3]",
  "reactions_kcal_mol": [
    {
      "product": "CNC(=O)C[SiH3].Cl",
      "barrier": 4.3,
      "reaction_energy": -14.1
    },
    {
      "product": "CNC(O)(Cl)C[SiH3]",
      "barrier": 29.4,
      "reaction_energy": -5.6,
      "type": "addition"
    },
    {
      "product": "CN[SiH2]CC(=O)Cl.[H][H]",
      "barrier": 37.1,
      "reaction_energy": -9.9
    },
    {
      "product": "Cl.NCC(=O)C[SiH3]",
      "barrier": 54.0,
      "reaction_energy": -2.2
    }
  ]
}

{
  "reactant": "CC(=O)CC(=O)Cl.CN",
  "reactions_kcal_mol": [
    {
      "product": "CNC(C)(O)CC(=O)Cl",
      "barrier": 24.5,
      "reaction_energy": -13.9,
      "type": "addition"
    },
    {
      "product": "CNC(O)(Cl)CC(C)=O",
      "barrier": 29.4,
      "reaction_energy": -12.2,
      "type": "addition"
    },
    {
      "product": "CC(O)(CN)CC(=O)Cl",
      "barrier": 73.8,
      "reaction_energy": -17.3,
      "type": "addition"
    }
  ]
}

{
  "reactant": "BC.CC(=O)CCC(=O)Cl",
  "reactions_kcal_mol": [
    {
      "product": "CBOC(Cl)CCC(C)=O",
      "barrier": 5.5,
      "reaction_energy": -47.3,
      "type": "addition"
    }
  ]
}